Lowest calculated barriers found (gas phase, electronic energies; products apart; machine-learned potential, ±0.6 kcal/mol)

Reactant: C=CC(CC#N)S(C)=O
Product: CSOC/C=C/CC#N
Barrier: 24 kcal/mol
Reaction energy: 4 kcal/mol

Reactant: C=CC(CC#N)S(C)=O
Product: C=C[C-](CC#N)[S+](C)O
Barrier: 50 kcal/mol
Reaction energy: 23 kcal/mol

Reactant: C=CC(CC#N)S(C)=O
Product: C=CC(CC#N)[S+]([CH2-])O
Barrier: 52 kcal/mol
Reaction energy: 30 kcal/mol

Reactant: C=CC(CC#N)S(C)=O
Product: C=C=NC/C=C\S(C)=O
Barrier: 53 kcal/mol
Reaction energy: 34 kcal/mol

Reactant: C=CC(CC#N)S(C)=O
Product: C=CC1CC(=N)O[S+]1[CH2-]
Barrier: 78 kcal/mol
Reaction energy: 21 kcal/mol

* * *

Reactant: C=CC(B(O)O)S(C)=O
Product: C/C=C\B(O)O.C=S=O
Barrier: 44 kcal/mol
Reaction energy: 22 kcal/mol

Reactant: C=CC(B(O)O)S(C)=O
Product: C=CC(=[B-](O)O)[S+](C)O
Barrier: 49 kcal/mol
Reaction energy: 21 kcal/mol

Reactant: C=CC(B(O)O)S(C)=O
Product: C=CC(B(O)O)[S+]([CH2-])O
Barrier: 56 kcal/mol
Reaction energy: 30 kcal/mol

Reactant: C=CC(B(O)O)S(C)=O
Product: C=CC1[B-]2(O)[O+]=S12(C)O
Barrier: 65 kcal/mol
Reaction energy: 58 kcal/mol

Reactant: C=CC(B(O)O)S(C)=O
Product: C/C=C(\B(O)O)S(C)=O
Barrier: 83 kcal/mol
Reaction energy: 1 kcal/mol

* * *

Reactant: C=CC(CCl)S(C)=O
Product: C/C=C/CCl.C=S=O
Barrier: 39 kcal/mol
Reaction energy: 14 kcal/mol

Reactant: C=CC(CCl)S(C)=O
Product: C=C[C-](CCl)[S+](C)O
Barrier: 49 kcal/mol
Reaction energy: 21 kcal/mol

Reactant: C=CC(CCl)S(C)=O
Product: C=CC(CCl)[S+]([CH2-])O
Barrier: 51 kcal/mol
Reaction energy: 28 kcal/mol

Reactant: C=CC(CCl)S(C)=O
Product: C=CC(=C)S(C)=O.Cl
Barrier: 62 kcal/mol
Reaction energy: 15 kcal/mol

* * *

Reactant: C=CC(Oc1ccccc1)S(C)=O
Product: CS(=O)/C=C/CC1C=CC=CC1=O
Barrier: 40 kcal/mol
Reaction energy: 10 kcal/mol

Reactant: C=CC(Oc1ccccc1)S(C)=O
Product: C=C[C-](Oc1ccccc1)[S+](C)O
Barrier: 50 kcal/mol
Reaction energy: 22 kcal/mol

Reactant: C=CC(Oc1ccccc1)S(C)=O
Product: C=CC1OC2(C=CC=CC2)O[S+]1[CH2-]
Barrier: 87 kcal/mol
Reaction energy: 43 kcal/mol

* * *

Reactant: C=CC(C1CO1)S(C)=O
Product: C/C=C/C1CO1.C=S=O
Barrier: 39 kcal/mol
Reaction energy: 15 kcal/mol

Reactant: C=CC(C1CO1)S(C)=O
Product: C=C[CH-][S+](C)OCC=O
Barrier: 43 kcal/mol
Reaction energy: 13 kcal/mol

Reactant: C=CC(C1CO1)S(C)=O
Product: C=C[C-](C1CO1)[S+](C)O
Barrier: 51 kcal/mol
Reaction energy: 24 kcal/mol

Reactant: C=CC(C1CO1)S(C)=O
Product: C=C/C(=C\CO)S(C)=O
Barrier: 62 kcal/mol
Reaction energy: -9 kcal/mol

* * *

Reactant: C=CC(NC(C)=O)S(C)=O
Product: C/C=C\NC(C)=O.C=S=O
Barrier: 38 kcal/mol
Reaction energy: 14 kcal/mol

Reactant: C=CC(NC(C)=O)S(C)=O
Product: C=CC(NC(C)=O)[S+]([CH2-])O
Barrier: 51 kcal/mol
Reaction energy: 30 kcal/mol

Reactant: C=CC(NC(C)=O)S(C)=O
Product: C=CC1NC(C)(O)O[S+]1[CH2-]
Barrier: 52 kcal/mol
Reaction energy: 34 kcal/mol

Reactant: C=CC(NC(C)=O)S(C)=O
Product: CC(=N)OC/C=C/S(C)=O
Barrier: 56 kcal/mol
Reaction energy: 17 kcal/mol

Reactant: C=CC(NC(C)=O)S(C)=O
Product: CC(=O)NC1(S(C)=O)CC1
Barrier: 76 kcal/mol
Reaction energy: 5 kcal/mol

Reactant: C=CC(NC(C)=O)S(C)=O
Product: CC1=NC(S(C)=O)C(C)O1
Barrier: 80 kcal/mol
Reaction energy: -4 kcal/mol